Calculated relative energies of isomers, kcal/mol (gas phase, electronic energies; best shapes found; machine-learned potential)

Cc1ccc(C2OC[S+](C)O2)cc1 < Cc1ccc(/C=[O+]/CS(C)=O)cc1 < Cc1ccc(C(C)OC[S+]=O)cc1
0.0, 6.3 ± 0.9, 48.3 ± 0.9

CSCN(C)C < CCSN(C)C < C[N+](C)(C)C[S-]
0.0, 1.2 ± 0.4, 17.1 ± 0.4

CC[C@@H](C=O)[C@](C)(N)O < CC[C@H]1[C@@H](O)O[C@@]1(C)N < CC[C@H]1[C@@H](O)N[C@]1(C)O
0.0, 7.5 ± 0.6, 12.1 ± 0.6

Nc1ccco1 < NC(=O)C1C=C1 < N=C(O)C1C=C1
0.0, 30.9 ± 0.4, 42.0 ± 0.4

N=C1CCSCS1 < N#CCCSCS < N=C=CCSCS < [C]1CCSCSN1
0.0, 3.6 ± 0.5, 29.9 ± 0.5, 51.2 ± 0.5

C#CCOC(F)(F)F < FC(F)(F)OC1=CC1 < C=C[C]OC(F)(F)F
0.0, 19.8 ± 0.6, 28.8 ± 0.6